Computed reactions, easiest found (gas phase, no zero-point energy; reactants and products apart)

Reactant: C#[N+][O-].CC(Cl)Cc1ccccc1
Product: C[C@@H](Cl)C[C@@]12C=CC=C[C@@H]1ON=C2
Barrier: 25.7 ± 1.0 kcal/mol
Reaction energy: -8.5 ± 0.9 kcal/mol

Reactant: C#[N+][O-].CC(Cl)c1ccc(C#N)cc1
Product: CC(Cl)c1ccc(-c2ncno2)cc1
Barrier: 14.5 ± 1.0 kcal/mol
Reaction energy: -55.3 ± 1.0 kcal/mol

Reactant: C#[N+][O-].CC(Cl)c1ccc(C#N)cc1
Product: C[C@@H](Cl)[C@]12C=CC(C#N)=C[C@H]1C=NO2
Barrier: 21.6 ± 1.0 kcal/mol
Reaction energy: -13.3 ± 1.0 kcal/mol

Reactant: C#[N+][O-].CC(Cl)c1ccc(C#N)cc1
Product: C[C@@H](Cl)C1=C[C@H]2ON=C[C@@]2(C#N)C=C1
Barrier: 25.7 ± 1.0 kcal/mol
Reaction energy: -6.1 ± 1.0 kcal/mol

Reactant: C#[N+][O-].CC(Cl)Cl
Product: CC(Cl)O/N=C\Cl
Barrier: 52.6 ± 0.5 kcal/mol
Reaction energy: -29.0 ± 0.5 kcal/mol

Reactant: C#[N+][O-].CC(Cl)Cl
Product: CC(Cl)Cl.[C-]#[N+]O
Barrier: 67.6 ± 0.5 kcal/mol
Reaction energy: 14.7 ± 0.5 kcal/mol

Reactant: C#[N+][O-].CSCCCl
Product: CSCC(Cl)/C=N\O
Barrier: 51.1 ± 0.6 kcal/mol
Reaction energy: -33.0 ± 0.6 kcal/mol